Loss of carbon dioxide, calculated (electronic energies, gas phase; products apart; closed-shell steps only; machine-learned potential, ±0.02 eV)

reaction energy in eV
- O=C(F)OP12=[NH+]C1([O-])N2 → O=C=O.[O-]C12NP1(F)=[NH+]2: -0.90
- CC(C)(Br)COC(=O)O → CC(C)(Br)CO.O=C=O: -0.08
- C=CC(N=C)OC=O → C=C/C=N/C.O=C=O: -1.05
- C=C(C(=O)O)N(C)C → C=CN(C)C.O=C=O: -0.27
- C=CSC(C)C(=O)O → C=CSCC.O=C=O: -0.26